Calculated reactions (gas phase, no zero-point energy; relative to separate molecules; closed-shell steps only)

C[SiH](O[NH2:3])[O:2][C:1](C)=O>>C[SiH](O[NH:3][C:1](C)=O)[OH:2]
broken C1-O2, N3-H4; formed C1-N3, O2-H4
activation energy 188 ± 2 kJ/mol

C[SiH](O[C:1](C)=[O:2])O[NH2:3]>>C[Si@H]1O[C@@:1](C)([OH:2])[NH:3]O1
broken N3-H4; formed C1-N3, O2-H4
activation energy 197 ± 2 kJ/mol

CC(=O)O[SiH:1](C)[O:2][NH2:3]>>CC(=O)O[Si:1](C)([OH:2])[NH2:3]
broken Si1-H4, O2-N3; formed Si1-N3, O2-H4
activation energy 206 ± 2 kJ/mol

C[C:1](=O)[O:2][SiH:3](C)O[NH2:4]>>C[CH:1]=O.C[Si:3]1([O-:2])O[NH2+:4]1
broken C1-O2, Si3-H5; formed C1-H5, Si3-N4
activation energy 234 ± 2 kJ/mol

C[SiH](ON)[O:3][C:2](=O)[CH3:1]>>C[SiH](ON)[OH:3].O=[C:2]=[CH2:1]
broken C1-H4, C2-O3; formed O3-H4
activation energy 305 ± 2 kJ/mol


C[C@@H]1O[C@H:2](C)N(C)[B:1]1C>>CC1O[C:2](C)=[N+](C)[BH-:1]1C
broken C2-H3; formed B1-H3
activation energy 244 ± 3 kJ/mol

C[C@@H]1O[C@H](C)N([CH3:2])[B:1]1C>>CC1OC(C)[BH-:1](C)[N+]1=[CH2:2]
broken C2-H3; formed B1-H3
activation energy 252 ± 3 kJ/mol

CB1N(C)[C@@H](C)[O:3][C@H:1]1[CH3:2]>>CB(N(C)C(C)[OH:3])[CH:1]=[CH2:2]
broken C1-O3, C2-H4; formed O3-H4
activation energy 267 ± 3 kJ/mol


CP/[C:3](O)=N\[OH:4].N#CC1C[C:2]1=[CH2:1]>>CP[C@:3](O)(N=[O:4])[CH2:1][C@@H:2]1C[C@@H]1C#N
broken O4-H5; formed C1-C3, C2-H5
activation energy 143 ± 4 kJ/mol


C=C1OOC1=[C:2]=[C:3]=O.OC(CCl)C[NH2:1]>>C=C1OO/C1=[CH:2]/[C:3](=O)[NH:1]CC(O)CCl
broken N1-H4; formed N1-C3, H4-C2
activation energy 114 ± 4 kJ/mol


C[C@H]1CPC[C@:1]1([CH3:2])[SH:3]>>CC1CPC[C:1]1=[CH2:2].[SH2:3]
broken C1-S3, C2-H4; formed S3-H4
activation energy 285 ± 2 kJ/mol

C[C@H]1CP[CH2:1][C@:2]1(C)[SH:3]>>CC(CP[CH3:1])[C:2](C)=[S:3]
broken C1-C2, S3-H4; formed C1-H4
activation energy 305 ± 2 kJ/mol

C[C@H:1]1CPC[C@:2]1(C)[SH:3]>>C[CH2:1]CPC[C:2](C)=[S:3]
broken C1-C2, S3-H4; formed C1-H4
activation energy 312 ± 2 kJ/mol

C[C@H]1CPC[C@:1]1([CH3:2])[SH:3]>>CC1CPC[C:1]1=[S:3].[CH4:2]
broken C1-C2, S3-H4; formed C2-H4
activation energy 362 ± 9 kJ/mol


CCO[CH:1]([NH:2]C)[O:3]CC>>CCO/[CH:1]=[N:2]\C.CC[OH:3]
broken C1-O3, N2-H4; formed O3-H4
activation energy 203 ± 3 kJ/mol

CCO[CH:1]([NH:2]C)[O:3]CC>>CCO/[CH:1]=[N:2]/C.CC[OH:3]
broken C1-O3, N2-H4; formed O3-H4
activation energy 230 ± 3 kJ/mol

CCO[CH:3](NC)[O:2][CH2:1]C>>CCO[CH2:3]NC.C[CH:1]=[O:2]
broken C1-H4, O2-C3; formed C3-H4
activation energy 262 ± 3 kJ/mol

CCO[CH:3]([O:2][CH2:1]C)[NH:4]C>>CCO[CH:3]=[O:2].C[CH2:1][NH:4]C
broken C1-O2, C3-N4; formed C1-N4
activation energy 307 ± 3 kJ/mol

CCOC(NC)[O:3][CH2:2][CH3:1]>>CCOC(NC)[OH:3].[CH2:1]=[CH2:2]
broken C1-H4, C2-O3; formed O3-H4
activation energy 308 ± 3 kJ/mol


CO[C@@H](C)C(=[CH2:1])[C@H:2](C)[S:3][CH3:4]>>COC(C)/C([CH3:1])=[CH:2]/C.[S:3]=[CH2:4]
broken C2-S3, C4-H5; formed C1-H5
activation energy 184 ± 3 kJ/mol

CO[C@@H](C)C(=[CH2:1])[C@H:2](C)[S:3]C>>COC(C)/C([CH2:1][S:3]C)=[CH:2]\C
broken C2-S3; formed C1-S3
activation energy 259 ± 9 kJ/mol

CO[C@@H](C)[C:2]([C@H](C)S[CH3:3])=[CH2:1]>>CO[C@@H](C)[C@@H:2]1[C@H](C)S[CH2:3][CH2:1]1
broken C3-H4; formed C1-C3, C2-H4
activation energy 388 ± 3 kJ/mol

CO[C@@H](C)[C:2]([C@H](C)S[CH3:3])=[CH2:1]>>CO[C@@H](C)[C@@:2]1([CH3:1])[C@H](C)S[CH2:3]1
broken C3-H4; formed C1-H4, C2-C3
activation energy 397 ± 3 kJ/mol


[OH+]=[C:2]1CC[BH2-:1]O1>>O[CH:2]1CC[BH:1]O1
broken B1-H3; formed C2-H3
activation energy 126 ± 2 kJ/mol